Calculated reaction energies (electronic energies, gas phase; products apart; closed-shell steps only; from a machine-learned potential)

reaction, reaction energy (kcal/mol)
CN1CC(F)=CC(=S)N1C -> C=NC/C(F)=C\C(S)=N\C | 5.7 ± 0.7
CN1CC(F)=CC(=S)N1C -> C=[N+]1C([S-])=CC(F)CN1C | 30.2 ± 0.7
CN1CC(F)=CC(=S)N1C -> C=NC(=S)/C=C(/F)CNC | 6.7 ± 0.7
CN1CC(F)=CC(=S)N1C -> C=NC/C(F)=C\C(=S)NC | -8.7 ± 0.7
C=C1SCNC1B(C)C -> C=NC(B(C)C)C(=C)S | 15.8 ± 0.6
C=C1SCNC1B(C)C -> C=NC(B(C)C)C(C)=S | 11.5 ± 0.7
C=C1SCNC1B(C)C -> C=CSC/N=C/B(C)C | 19.8 ± 0.6
C=C1SCNC1B(C)C -> C=CSC/N=C\B(C)C | 23.8 ± 0.6
CC1=CN(N)SC(F)(CBr)O1 -> CC(=O)/C=N/N.FC(=S)CBr | -2.3 ± 0.8
CC1=CN(N)SC(F)(CBr)O1 -> CC1=CN(N)S/C(=C/Br)O1.F | 16.0 ± 0.8
C=C(C(C)Cl)N(C)CC -> C=CC(=C)N(C)CC.Cl | 17.5 ± 0.6
C=C(C(C)Cl)N(C)CC -> C/N=C(\C)C(C)Cl.C=C | 15.4 ± 0.6
C=C(C(C)Cl)N(C)CC -> C=C([C-](C)Cl)[NH+](C)CC | 48.6 ± 0.6
C=C(C(C)Cl)N(C)CC -> CC/N=C(/CC)C(C)Cl | -9.2 ± 0.6
C=C=C(NC)C(C)=C=NC -> C=C1C(NC)=C(C)/C1=N/C | -22.2 ± 0.7
C=C=C(NC)C(C)=C=NC -> C=C/C(NC)=C(/C)[C]N=C | 4.3 ± 0.7
CC=C=NS/C(C)=C/SC -> CS[C@@H](C(C)=S)[C@H](C)C#N | -37.0 ± 0.7
CC=C=NS/C(C)=C/SC -> C.C=C(C=S)SN=C=CC | 17.4 ± 0.7
C=C(O)SC(=C)F -> C=C=O.CC(F)=S | 1.9 ± 0.5
C=C(O)SC(=C)F -> C=C(F)S.C=C=O | 14.3 ± 0.5
C=C(O)SC(=C)F -> C=C(F)SC(C)=O | -18.2 ± 0.5
C=C(O)SC(=C)F -> C#CO.CC(F)=S | 35.5 ± 0.5
C=C(O)SC(=C)F -> C=C(F)CC(O)=S | -18.4 ± 0.5
CO[C@@H](O)[C@](C)(O)C=N -> C/C(O)=C/N.COC=O | 2.4 ± 0.6
CO[C@@H](O)[C@](C)(O)C=N -> CC(O)(C=N)C=O.CO | 16.4 ± 0.6
CO[C@@H](O)[C@](C)(O)C=N -> C=C(C=N)C(O)OC.O | 18.5 ± 0.6
CO[C@@H](O)[C@](C)(O)C=N -> CO/C(O)=C(/C)C=N.O | 12.0 ± 0.6
CO[C@@H](O)[C@](C)(O)C=N -> CO[C@@H](O)[C@](C)(O)[C]N | 28.4 ± 0.6
CO[C@@H](O)[C@](C)(O)C=N -> COC(O)C(C)=C=N.O | 24.7 ± 0.6
CC/C(C#N)=N/PCO -> C=P/N=C(\C#N)CC.O | 8.9 ± 0.6
CC/C(C#N)=N/PCO -> CC[C-](C#N)/[NH+]=P\CO | 15.2 ± 0.7
CC(C)=NC(C)(N)CCl -> CC(=N)CCl.CC(C)=N | 13.4 ± 0.6
CC(C)=NC(C)(N)CCl -> C=C(C)/N=C(/C)N.CCl | 12.2 ± 0.6
CC(C)=NC(C)(N)CCl -> C=C(CCl)N=C(C)C.N | 14.7 ± 0.6
CC(C)=NC(C)(N)CCl -> CC(=N)N=C(C)C.CCl | 12.2 ± 0.6
CC(C)=NC(C)(N)CCl -> C.C=C(C)/N=C(\N)CCl | 9.8 ± 0.6
CC1(O)CCB1N=O -> CC(=O)CCB=NO | -27.4 ± 2.1
CC1(O)CCB1N=O -> C=C(O)CC/B=N/O | -15.6 ± 2.1
CC1(O)CCB1N=O -> CC1(O)CCB2ON21 | -37.7 ± 2.1
O=C1COOSC1=C=CO -> O=[S+]C(=C=CO)C(=O)C[O-] | 1.2 ± 2.1
O=C1COOSC1=C=CO -> OC#CC1=C(O)COOS1 | 10.3 ± 0.7
O=C1COOSC1=C=CO -> O=C/C=C1\SOOCC1=O | -30.2 ± 0.7